Substituent effects on [R]C=O with formic acid (addition), calculated (electronic energies, gas phase; relative to separate molecules; lowest routes found; from a machine-learned potential)

R = trifluoromethoxy: O=CO.O=COC(F)(F)F → O=COC(O)OC(F)(F)F

barrier, kcal/mol
O=CO.O=CO → O=COC(O)O: 14.2 ± 0.2
O=CCF.O=CO → O=COC(O)CF: 9.7 ± 0.5
O=CO.O=Cc1ccc(Cl)cc1 → O=COC(O)c1ccc(Cl)cc1: 12.6 ± 0.8
O=CF.O=CO → O=COC(O)F: 13.4 ± 0.4
NC(=O)C=O.O=CO → NC(=O)C(O)OC=O: 11.7 ± 0.6
C=O.O=CO → O=COCO: 8.3 ± 0.2
O=CO.O=COC(F)(F)F → O=COC(O)OC(F)(F)F: 14.8 ± 0.7